Lowest calculated barriers found (gas phase, no zero-point energy; products apart; closed-shell steps only)

reaction, barrier, reaction energy (kcal/mol)
CP1C=NCC1=O>>C=N/C=P/C.[C-]#[O+],39.9 ± 0.5,25.6 ± 0.5
CP1C=NCC1=O>>C/P=C/N=C\C=O,61.6 ± 0.5,25.7 ± 0.5
CP1C=NCC1=O>>[C-]#[N+]CC(=O)PC,65.6 ± 0.5,20.8 ± 0.5
CP1C=NCC1=O>>CP1=CN=CC=1O,71.3 ± 0.5,6.7 ± 0.5
CP1C=NCC1=O>>C.O=C1C=NC=P1,71.7 ± 0.5,25.3 ± 0.5
CP1C=NCC1=O>>C=P/C=N\CC=O,76.0 ± 0.6,29.6 ± 0.5
CP1C=NCC1=O>>O=C1CNC2CP12,84.4 ± 0.5,7.2 ± 0.5
C[C@@H](OCF)O[C@@](C)(O)Cl>>CC(=O)OC(C)OCF.Cl,15.0 ± 0.7,-5.4 ± 0.7
C[C@@H](OCF)O[C@@](C)(O)Cl>>CC(=O)Cl.CC(O)OCF,44.9 ± 0.7,4.0 ± 0.7
C=NCC(CCS)NC>>C/N=C/CCS.C=NC,49.4 ± 0.6,16.1 ± 0.6
C=NCC(CCS)NC>>C=NC.CN/C=C/CS,58.4 ± 0.7,20.9 ± 0.6
C=NCC(CCS)NC>>C=NCC(C)NC.C=S,90.3 ± 2.1,26.0 ± 0.6
C=NCC(CCS)NC>>CN[C@@H]1CNC[C@H]1CS,96.2 ± 0.7,-10.6 ± 0.6
C/C=C1\CC(CO)=C[SiH]1C>>CC[C@@]12CC(=C[Si@@H]1C)CO2,87.2 ± 0.7,42.3 ± 0.7
C/C=C1\CC(CO)=C[SiH]1C>>C/C=C1\CC=C[SiH]1C.C=O,92.7 ± 0.7,21.6 ± 0.7
CC1(C)O[C@@H](N)N=N[C@@H]1O>>CC(C)(C=O)OC(N)N=N,39.6 ± 0.7,8.9 ± 0.7
CC1(C)O[C@@H](N)N=N[C@@H]1O>>CC(C)(OC=N)C(O)N=N,57.1 ± 0.7,3.8 ± 0.7
CC1(C)O[C@@H](N)N=N[C@@H]1O>>CC(C)(O)C(O)/N=N\C=N,58.1 ± 0.7,15.3 ± 0.7
C=C1CSC(C)C1=O>>C=CSCC(C)=C=O,71.5 ± 0.6,26.4 ± 0.6
C=C1CSC(C)C1=O>>C=C1CSC(C)=C1O,75.5 ± 0.6,6.1 ± 0.6
C=C1CSC(C)C1=O>>C=C1CS[C@@H]2C[C@]12O,78.8 ± 2.1,22.7 ± 0.6
C=C1CSC(C)C1=O>>C=CSCC(=C)C=O,84.7 ± 0.6,25.2 ± 0.6
C=C1CSC(C)C1=O>>C=C1CSCCC1=O,98.4 ± 0.6,1.8 ± 0.6
C/C(N)=C(/C)C#CS>>C/C(N)=C(/C)C1=CS1,39.2 ± 0.6,13.6 ± 0.6
CC1(C)CCOC1(C=N)C=S>>CC(C)(CC=O)/C(C=S)=C\N,55.9 ± 0.8,-2.7 ± 0.8
CC1(C)CCOC1(C=N)C=S>>CC(C)CCOC(=C=S)C=N,59.7 ± 0.8,20.1 ± 0.8
CC1(C)CCOC1(C=N)C=S>>C=C(C)CC[OH+]/C(C=N)=C/[S-],73.2 ± 0.8,57.2 ± 0.8